Ring closure (ring of 6): 6 computed examples (electronic energies, gas phase; from a machine-learned potential)

(barrier, reaction energy; kcal/mol)
C=C(C#CC(F)=S)CC>>CCC1=C=C=C(F)SC1  44.2 ± 0.6  35.3 ± 0.6
CC(C)=C/C(=C\N=S)C(C)C>>CC(C)C1=CC(C)(C)SN=C1  14.2 ± 2.2  -33.3 ± 2.1
CN=C=NCN(C)C=N>>C/N=C1/[N-]CN(C)C=[NH+]1  18.2 ± 0.6  16.6 ± 0.6
C=C=C/C=C(/OC)C(=C)F>>C=C1C=CC(OC)=C(F)C1  21.4 ± 0.7  -31.3 ± 0.7
C=NC(F)=C=C=CC>>CC1C#CC(F)=NC1  29.2 ± 0.6  6.3 ± 0.6
C=C(C)C(O)=C=C=C=O>>CC1=C(O)C#CC(=O)C1  31.6 ± 0.4  3.5 ± 0.4